Loss of methane, calculated reaction energy and barrier (electronic energies, gas phase; products apart; closed-shell steps only; from a machine-learned potential)

(reaction energy, barrier; kcal/mol)
CC(O)C1=C(O)CCCC1>>C.O=CC1=C(O)CCCC1  1 ± 1  80 ± 1
C[SiH2][C@](C)(O)[C@H](O)CF>>C.C[SiH2]C(=O)C(O)CF  11 ± 1  91 ± 1
C/N=C(\C)C(Cl)Cl>>C.CN=C=C(Cl)Cl  38 ± 1  111 ± 1
CC1OC(N)=C/C1=C(\N)O>>C.NC(=O)c1coc(N)c1  -12 ± 1  55 ± 1
CC=C=C(C)NC>>C.C#C/C(C)=N/C  20 ± 1  84 ± 1
CC(C)(C)NS>>C.CC(C)=[NH+][S-]  14 ± 1  61 ± 1
CC=C=C(C)NC>>C.C=CC#CNC  25 ± 1  97 ± 1
CC(=O)C(C)(F)CCN>>C.CC1(F)CCNC1=O  -6 ± 1  74 ± 1
CC(F)NC(=S)CCBr>>C.F/C=N/C(=S)CCBr  29 ± 1  103 ± 1
CC[C@H]1[C@H](C)NC[C@@]1(C)O>>C.CCC1=C(O)CNC1C  20 ± 1  94 ± 2
CC1(N)CC12CC2>>C.N=C1CC12CC2  28 ± 1  98 ± 2
C=NCOCOC(C)O>>C.C=NCOCOC=O  2 ± 1  89 ± 1